Loss of bromide: 5 computed examples (gas phase, electronic energies; products in contact; closed-shell steps only; ±0.5 kcal/mol)

(barrier, reaction energy; kcal/mol)
- NC[C@H](Br)[C@@H](N)O → N[C@@H](O)[C@H]1C[NH2+]1.[Br-]: 35, 26
- NC[C@H](Br)[C@@H](N)O → NCC(O)C=[NH2+].[Br-]: 44, 13
- CNC(N)(CBr)C(C)C → CNC(=[NH2+])CC(C)C.[Br-]: 45, -9
- NC[C@H](Br)[C@@H](N)O → NC(=O)CC[NH3+].[Br-]: 58, -24
- NC[C@H](Br)[C@@H](N)O → N/C(O)=C/C[NH3+].[Br-]: 63, -4